Reactions found by calculation (gas phase, no zero-point energy; products apart; ±2 kJ/mol)

reactant: CC/C(C=[NH:1])=C(\P)[NH2:2]
product: CC/C(=C/[NH2:1])C(P)=[NH:2]
bonds: broken N2-H3; formed N1-H3
barrier: 35 kJ/mol
reaction energy: -1 kJ/mol

reactant: CC/C(C=[NH:1])=C(/[NH2:2])[PH2:3]
product: CC/C(=C/[NH2:1])C([NH2:2])=[PH:3]
bonds: broken N2-H4, P3-H5; formed N1-H4, N2-H5
barrier: 215 kJ/mol
reaction energy: -4 kJ/mol

reactant: CC/C(C=N)=C(/[NH2:1])[PH2:2]
product: CC/C(=C\[NH-])C([NH3+:1])=[PH:2]
bonds: broken P2-H3; formed N1-H3
barrier: 231 kJ/mol
reaction energy: 166 kJ/mol

reactant: CC/[C:1](C=N)=C(/N)[PH2:2]
product: CC[CH:1](C=N)C(N)=[PH:2]
bonds: broken P2-H3; formed C1-H3
barrier: 249 kJ/mol
reaction energy: 6 kJ/mol

reactant: N=C/C(=C(\N)[PH2:3])[CH2:2][CH3:1]
product: N=CC(C(N)=[PH:3])=[CH2:2].[CH4:1]
bonds: broken C1-C2, P3-H4; formed C1-H4
barrier: 317 kJ/mol
reaction energy: 73 kJ/mol

reactant: CC/C(C=N)=[C:1](/[NH2:2])[PH2:3]
product: CCC(C=N)=[C:1]=[NH:2].[PH3:3]
bonds: broken C1-P3, N2-H4; formed P3-H4
barrier: 344 kJ/mol
reaction energy: 135 kJ/mol


reactant: CN(N=[C:2]=O)C(N)=[CH2:1]
product: C[N+]1=C(N)[CH2:1][C:2]([O-])=N1
bonds: formed C1-C2
barrier: 44 kJ/mol
reaction energy: -57 kJ/mol

reactant: C=C(N)[N:1]([CH3:2])[N:3]=C=[O:4]
product: C(#[N:3])[OH:4].C=C(N)[N:1]=[CH2:2]
bonds: broken N1-N3, C2-H5; formed O4-H5
barrier: 171 kJ/mol
reaction energy: 39 kJ/mol

reactant: C[N:3](C(=[CH2:1])[NH2:2])[N:4]=C=O
product: C[N:3]1C(=[NH:2])[CH2:1]1.O=C=[NH:4]
bonds: broken N2-H5, N3-N4; formed C1-N3, N4-H5
barrier: 174 kJ/mol
reaction energy: 27 kJ/mol

reactant: C=C(N(C)N=[C:2]=[O:3])[NH2:1]
product: C=C1N(C)N=[C:2]([OH:3])[NH:1]1
bonds: broken N1-H4; formed N1-C2, O3-H4
barrier: 188 kJ/mol
reaction energy: -60 kJ/mol

reactant: CN(N=C=O)C(=[CH2:1])[NH2:2]
product: CN(N=C=O)C([CH3:1])=[NH:2]
bonds: broken N2-H3; formed C1-H3
barrier: 233 kJ/mol
reaction energy: -43 kJ/mol

reactant: C=C(N(C)[N:2]=[C:3]=O)[NH2:1]
product: C=C1N(C)[NH:2][C:3](=O)[NH:1]1
bonds: broken N1-H4; formed N1-C3, N2-H4
barrier: 252 kJ/mol
reaction energy: -105 kJ/mol